Loss of ketene: 10 computed examples (gas phase, electronic energies; products apart; closed-shell steps only; from a machine-learned potential, ±0.6 kcal/mol)

barrier, reaction energy in kcal/mol
C#CON(CC)CO | C/C=N/CO.C=C=O | 13.8 | -55.3
C#CON(CC)CO | C/C=N\CO.C=C=O | 16.9 | -52.6
C#CON(CC)CO | C=C=O.CC/N=C\O | 18.0 | -61.7
C#COC(C)(C)NC | C=C(C)NC.C=C=O | 19.7 | -12.2
CC(=O)C(C)C(=O)S | C/C=C(\O)S.C=C=O | 62.0 | 43.8
CC(=O)OC1CC(=O)OC1=O | C=C=O.O=C1CC(O)C(=O)O1 | 69.0 | 38.0
C=CC(C)(C(C)=O)C(C)C | C/C=C(\C)C(C)C.C=C=O | 71.7 | 24.9
C=C1OCCCS1 | C=C=O.CC1CS1 | 80.6 | 19.2
C=C1CO[Si](O)(CC(C)=O)C1 | C=C1CO[Si](C)(O)C1.C=C=O | 92.1 | 29.5
C=C(O)COC(N)N | C=C=O.COC(N)N | 109.7 | 20.6